[3,3] sigmatropic shift: 6 computed examples (gas phase, no zero-point energy; closed-shell steps only)

barrier, reaction energy in kcal/mol
CCC(=S)ON1C=C1C → CCC(=O)SC1(C)C=N1: 3.8 ± 0.6, -59.5 ± 0.6
CC#CSC(=O)CBCC → CC[BH-](CC#[O+])C(C)=C=S: 15.2 ± 0.7, 9.0 ± 0.7
C=CC1=C(C)C2CN=C1C2 → C=CC12C(=C)N1CC=C2C: 37.6 ± 2.1, -29.9 ± 0.7
N#CCC1C=CCC1 → C=C=NC1C=CCC1: 53.4 ± 0.6, 30.8 ± 0.6
C=N/N=C(\C)OCC#N → C=C=NN(N=C)C(C)=O: 56.5 ± 2.1, 29.2 ± 0.6
O=C(O)CC1CCC=C1CO → C=C(O)OC1CCC=C1CO: 57.0 ± 0.4, 35.8 ± 0.4